Calculated barriers (gas phase, no zero-point energy; closed-shell steps only)

CC1(CCl)NCC(=C=O)[SiH2]N1
1. C/C(CCl)=N\[SiH2]C(=C=O)CN; barrier 49 ± 1 kcal/mol
2. C/C(CCl)=N/[SiH2]C(=C=O)CN; barrier 51 ± 1 kcal/mol
3. C/C(CCl)=N/CC(=C=O)[SiH2]N; barrier 57 ± 1 kcal/mol
4. C/C(=C/Cl)NCC(=C=O)[SiH2]N; barrier 68 ± 1 kcal/mol
5. C.O=C=C1CN=C(CCl)N[SiH2]1; barrier 82 ± 1 kcal/mol  (loss of methane)

---

CC(C)=CC(N)N
1. CC(C)=CC=N.N; barrier 58 ± 1 kcal/mol  (loss of ammonia)
2. CC(C)=[C-]C(N)[NH3+]; barrier 72 ± 1 kcal/mol  ([1,3] hydrogen shift)
3. C=C(C)/C=C\N.N; barrier 78 ± 1 kcal/mol  (loss of ammonia)

---

O=NCOC1=CCO1
1. C=NOC1COC1=O; barrier 22 ± 1 kcal/mol  ([3,3] sigmatropic shift)
2. C=CC(=O)OCN=O; barrier 23 ± 1 kcal/mol  (ring opening)

---

CC(O)N(C)C#CN=S
1. CC(O)N(C)C(=S)C#N; barrier 43 ± 2 kcal/mol  ([1,3] shift of a group)
2. CN1[C@H](O)C[C@H]1C#[N+][S-]; barrier 58 ± 1 kcal/mol
3. CC=O.CNC#CN=S; barrier 62 ± 2 kcal/mol  (loss of acetaldehyde)